Easiest computed reactions found for NC(=O)/C=C\C=O, by partner (gas phase, electronic energies; relative to separate molecules; ±3 kJ/mol)

| partner | products | barrier (kJ/mol) | reaction energy (kJ/mol) |
|---|---|---|---|
| methylamine | CNC(O)/C=C\C(N)=O | 94 | -65 |
| methanol | COC(/C=C\O)C(N)=O | 88 | -53 |
| ammonia | NC(=O)C(N)/C=C\O | 59 | -59 |
| nitrone | CN1C[C@H](C=O)[C@H](C(N)=O)O1 | 22 | -134 |
| methyl hydroperoxide | COOC(/C=C\O)C(N)=O | 92 | -48 |